Calculated reaction energies (electronic energies, gas phase; reactants and products apart; machine-learned potential, ±0.6 kcal/mol)

C=NC1=CCC1(C)CC

| product | reaction energy (kcal/mol) |
|---|---|
| C=C/C(N=C)=C(/C)CC | -6.7 |
| CC[C@@]1(C)C[C@H]2CN=C21 | +23.6 |
| C=C.C=NC1=C(C)CC1 | +24.4 |
| CCC1(C)C=C/C1=N\C | -2.6 |

C=C=CPC.CCCC(N)=S

| product | reaction energy (kcal/mol) |
|---|---|
| C=C(CPC)SC(=N)CCC | -22.9 |
| C#C[C@@H](PC)[C@@](N)(S)CCC | -0.1 |

CCC(/C=N/C)(OC)SC

| product | reaction energy (kcal/mol) |
|---|---|
| C=S.CC/C(=C\NC)OC | +30.5 |
| C=O.CC/C(=C/NC)SC | +11.1 |
| C=C.CN/C=C(\OC)SC | +27.6 |
| CCC(=C=NC)SC.CO | +22.3 |

C=C(C#CF)/N=N/CC

| product | reaction energy (kcal/mol) |
|---|---|
| CCN1CC(C#CF)=N1 | +7.7 |
| C=C1/C(=C\F)N1/N=C/C | +3.5 |
| C=C(C#CF)N/N=C/C | -2.6 |
| C/C=N/N=C(/C)C#CF | -12.2 |

COC(O)(C=S)C1=CCC1

| product | reaction energy (kcal/mol) |
|---|---|
| C=O.OC(C=S)=C1CCC1 | +2.0 |
| CO[C@@]1(O)[C@H](S)[C@@]12C=CC2 | +12.8 |
| CO.O=C(C=S)C1=CCC1 | +11.7 |
| COC1(C=S)OC12CCC2 | +7.3 |

NC[C@@H]1N=C[C@H]1N

| product | reaction energy (kcal/mol) |
|---|---|
| N/C=C/N=C/CN | -11.3 |
| N/C=C\N=C/CN | -10.6 |
| C#N.N/C=C/CN | -1.7 |
| C=N.NC1C=NC1 | +26.0 |
| N[C@@H]1[C@H]2NC[C@@H]1N2 | +1.8 |
| NC[C@@H]1N[C@H]2N[C@H]21 | +17.6 |

C[C@@H]1CC[C@@H](F)C1=S

| product | reaction energy (kcal/mol) |
|---|---|
| CC1=C(S)C(F)CC1 | -4.5 |
| CC1CC=CC1=S.F | +3.6 |
| C/C=C/CC(F)C=S | +19.9 |

NC1(O)BC(Cl)=C(F)C1

| product | reaction energy (kcal/mol) |
|---|---|
| [NH2+]=C1CC(F)=C(Cl)[BH-]1O | -18.3 |
| C=C(F)/C(Cl)=[BH-]\C(N)=[OH+] | +4.2 |